Computed barriers and reaction energies (gas phase, no zero-point energy; relative to separate molecules; ±0.7 kcal/mol)

C[N:3]=[N+]=[N-:4].c1cc[cH:2][cH:1]c1>>C[N:3]1N=[N:4][C@H:1]2C=CC=C[C@H:2]21
formed C1–N4, C2–N3
ΔE = +6.2 kcal/mol   barrier 33.6 kcal/mol

CN=[N+:3]=[N-:4].c1c[cH:2]cc[cH:1]1>>C/N=[N+:3]1/[C@@H:2]2C=C[C@@H:1](C=C2)[N-:4]1
formed C1–N4, C2–N3
ΔE = +34.3 kcal/mol   barrier 53.7 kcal/mol